Lowest calculated barriers found (gas phase, no zero-point energy; reactants and products apart; closed-shell steps only)

Start: NC1=CCC(N)C[SiH2]1
- NC1CC=C([NH3+])[SiH-]C1: reaction energy 56 ± 1 kcal/mol, activation energy 67 ± 1 kcal/mol  ([1,3] hydrogen shift)
- NC1=C[CH-]C([NH3+])C[SiH2]1: reaction energy 63 ± 1 kcal/mol, activation energy 67 ± 1 kcal/mol  ([1,3] hydrogen shift)
- N=C1CCC(N)C[SiH2]1: reaction energy 1 ± 1 kcal/mol, activation energy 68 ± 1 kcal/mol  ([1,3] hydrogen shift)
- NC1C[C-]=C([NH3+])[SiH2]C1: reaction energy 63 ± 1 kcal/mol, activation energy 68 ± 1 kcal/mol  ([1,3] hydrogen shift)
- C=CC(N)[SiH2]CC=N: reaction energy 20 ± 1 kcal/mol, activation energy 70 ± 1 kcal/mol
- C[SiH2]/C(N)=C\CC=N: reaction energy 13 ± 1 kcal/mol, activation energy 98 ± 1 kcal/mol
- C/C=C(/N)[SiH2]CC=N: reaction energy 13 ± 1 kcal/mol, activation energy 105 ± 1 kcal/mol

---

Start: CCC(CC=O)(NF)O[SiH3]
- CCC1(NF)CCO[SiH2]O1: reaction energy -42 ± 1 kcal/mol, activation energy 38 ± 1 kcal/mol
- CC/C(CC=O)=N/F.O[SiH3]: reaction energy 5 ± 1 kcal/mol, activation energy 49 ± 1 kcal/mol
- CC/C(CC=O)=N\F.O[SiH3]: reaction energy 5 ± 1 kcal/mol, activation energy 51 ± 1 kcal/mol
- C/C=C(/CC=O)NF.O[SiH3]: reaction energy 19 ± 1 kcal/mol, activation energy 56 ± 1 kcal/mol
- CC[C@@]1(O[SiH3])C[C@@H](O)N1F: reaction energy 9 ± 1 kcal/mol, activation energy 57 ± 1 kcal/mol
- CC/C(=C/C=O)NF.O[SiH3]: reaction energy 11 ± 1 kcal/mol, activation energy 65 ± 1 kcal/mol
- CCC(/C=C/O)(NF)O[SiH3]: reaction energy 10 ± 1 kcal/mol, activation energy 74 ± 1 kcal/mol  ([1,3] hydrogen shift)
- CC.O=CC/C(=N/F)O[SiH3]: reaction energy 10 ± 1 kcal/mol, activation energy 97 ± 1 kcal/mol  (loss of ethane)

---

Start: C[BH2-]O[N+](=O)/C=C\CC(=O)O
- BC.O=[N+](O)/C=C\C=C(/[O-])O: reaction energy 14 ± 1 kcal/mol, activation energy 39 ± 1 kcal/mol

---

Start: C[C@@H]1CC(=N)[C@]1(C#N)[C@@H](C)N
- C[C@H](CC#N)[C@@H](C#N)[C@@H](C)N: reaction energy -20 ± 1 kcal/mol, activation energy 78 ± 1 kcal/mol
- CC(C)C(C#N)(C#N)C(C)N: reaction energy -16 ± 1 kcal/mol, activation energy 88 ± 1 kcal/mol

---

Start: BCC(O)CO.NC[C@@H]1O[C@H]1N
- BCC(O)CO.N/C=C\C(N)O: reaction energy -16 ± 1 kcal/mol, activation energy 40 ± 1 kcal/mol

---

Start: NC(=S)Nc1ccco1
- N/C(S)=N\c1ccco1: reaction energy 9 ± 1 kcal/mol, activation energy 34 ± 1 kcal/mol  ([1,3] hydrogen shift)
- N=C(S)Nc1ccco1: reaction energy 14 ± 1 kcal/mol, activation energy 40 ± 1 kcal/mol  ([1,3] hydrogen shift)
- N=C([S-])/[NH+]=C1\CC=CO1: reaction energy 30 ± 1 kcal/mol, activation energy 41 ± 1 kcal/mol  ([1,5] hydrogen shift)
- [NH3+]/C([S-])=N/c1ccco1: reaction energy 25 ± 1 kcal/mol, activation energy 44 ± 1 kcal/mol  ([1,3] hydrogen shift)
- N=C([S-])[NH2+]c1ccco1: reaction energy 36 ± 1 kcal/mol, activation energy 52 ± 1 kcal/mol  ([1,3] hydrogen shift)
- N=C1CC=CO1.N=C=S: reaction energy 25 ± 1 kcal/mol, activation energy 62 ± 1 kcal/mol
- N/C([S-])=N/c1ccc[oH+]1: reaction energy 60 ± 1 kcal/mol, activation energy 72 ± 1 kcal/mol  ([1,3] hydrogen shift)
- NC1=N[C@@H]2OC=C[C@@H]2S1: reaction energy 5 ± 1 kcal/mol, activation energy 74 ± 1 kcal/mol
- NC(=S)/N=C1/CC=CO1: reaction energy 10 ± 1 kcal/mol, activation energy 78 ± 1 kcal/mol  ([1,3] hydrogen shift)
- N=C=S.Nc1ccco1: reaction energy 21 ± 1 kcal/mol, activation energy 84 ± 2 kcal/mol
- NC(=S)/N=C1/C=CCO1: reaction energy 7 ± 1 kcal/mol, activation energy 101 ± 1 kcal/mol  ([1,5] hydrogen shift)